Lowest calculated barriers found (electronic energies, gas phase; reactants and products apart; closed-shell steps only; ±0.6 kcal/mol)

Reactions of CC#CN.CNC#CCF
1. CN/C(=C\CF)C(C)=C=N; activation energy 27 kcal/mol, energy change -55 kcal/mol
2. CC#CN/C(=C/CF)NC; activation energy 40 kcal/mol, energy change -42 kcal/mol


Reactions of C1=NOC1.C=C(N)C(C)C
1. CC(C)C(=N)CC1CON1; activation energy 18 kcal/mol, energy change -18 kcal/mol


Reactions of COC(C)(C)/N=C\N
1. CC(C)=NC=N.CO; activation energy 28 kcal/mol, energy change +20 kcal/mol
2. C.CO/C(C)=N\C=N; activation energy 66 kcal/mol, energy change +17 kcal/mol
3. COC(N)N=C(C)C; activation energy 67 kcal/mol, energy change +5 kcal/mol
4. CC1(C)NC(N)CO1; activation energy 80 kcal/mol, energy change -7 kcal/mol


Reactions of CS/C=N\Br.FC1=CP1
1. CSCN(Br)C1(F)C=P1; activation energy 20 kcal/mol, energy change -27 kcal/mol
2. CS[C@H](NBr)[C@H]1P=C1F; activation energy 24 kcal/mol, energy change -24 kcal/mol
3. CSC1C(F)=CPN1Br; activation energy 31 kcal/mol, energy change -56 kcal/mol


Reactions of C=C1CNCC(S)O1
1. CC(=O)CNCC=S; activation energy 31 kcal/mol, energy change -2 kcal/mol
2. C=C(O)CNCC=S; activation energy 42 kcal/mol, energy change +9 kcal/mol
3. CC(=O)CN/C=C/S; activation energy 61 kcal/mol, energy change -9 kcal/mol
4. C=C1C[NH2+]C[C-](S)O1; activation energy 71 kcal/mol, energy change +62 kcal/mol
5. C[C@]12CN1C[C@H](S)O2; activation energy 77 kcal/mol, energy change +8 kcal/mol
6. C=C=CNCC(O)S; activation energy 90 kcal/mol, energy change +22 kcal/mol


Reactions of C=C=NC(C)N(N)CF
1. C=CN(N)CF.CC#N; activation energy 30 kcal/mol, energy change -10 kcal/mol
2. C=C/N=C\C.N/N=C/F; activation energy 44 kcal/mol, energy change +11 kcal/mol
3. C#C/N=C\C.NNCF; activation energy 52 kcal/mol, energy change +37 kcal/mol
4. C=C/N=C/C.N/N=C/F; activation energy 55 kcal/mol, energy change +7 kcal/mol


Reactions of C=C1[C@H](CS)[C@H]2CN[C@@H]1O2
1. C=S.CC1=C[C@H]2CN[C@@H]1O2; activation energy 45 kcal/mol, energy change +33 kcal/mol
2. C=C1C=NC[C@@H](O)[C@H]1CS; activation energy 55 kcal/mol, energy change -5 kcal/mol
3. C=C1[C@H](CS)C=CN[C@@H]1O; activation energy 75 kcal/mol, energy change -4 kcal/mol
4. C[C@]12[C@H]3O[C@H](CN31)[C@H]2CS; activation energy 76 kcal/mol, energy change +3 kcal/mol


Reactions of CC(C#CON)(C=O)CF
1. CC1(C=O)C/C1=C(\F)ON; activation energy 70 kcal/mol, energy change -15 kcal/mol